Computed reactions and their energies (electronic energies, gas phase; products apart; closed-shell steps only; ±0.03 eV)

Start: C/C=C1\CC(F)=C(Cl)[SiH2]1
- C/C=C1/[SiH2][C@@]2(Cl)[C@@H](F)[C@@H]12: energy change 1.28 eV
- C/C=C1\CC(F)=C1[SiH2]Cl: energy change -0.41 eV

Start: CON1COC2=C(Br)C1C2
- C=NOC.O=C1CC=C1Br: energy change -2.00 eV  (retro-[4+2] cycloaddition)
- C=C1OCN(OC)C=C1Br: energy change -2.86 eV  (ring opening)

Start: C/C(=C(\N)C(C)(C)O)C(N)F
- C.CC(=O)/C(N)=C(/C)C(N)F: energy change 0.25 eV  (loss of methane)
- C/C(=C\N)C(N)F.C=C(C)O: energy change 0.84 eV

Start: CC(C)(F)C(N)N=C=NCN
- CC(C)(F)C=N.N#CNCN: energy change 0.54 eV
- C=N.CC(C)(F)C(N)NC#N: energy change 0.69 eV
- CC(C)(F)C=N.N=C=NCN: energy change 0.73 eV
- CC(C)=C(N)N=C=NCN.F: energy change 0.57 eV  (loss of hydrogen fluoride)
- C=C(C)F.N/C=N/C=N/CN: energy change 0.82 eV